[1,3] shift of a group: 10 computed examples (gas phase, no zero-point energy; closed-shell steps only)

(barrier; kcal/mol)
O=C=NC#CC(P)Cl | O=C=NC(Cl)=C=CP | 50.5 ± 0.6
NC1=COCC1(N)Cl | NC1=C(Cl)COC1N | 75.2 ± 2.1
C=NN1CC1(N)Cl | NC1(Cl)CN=NC1 | 38.0 ± 2.1
C[C@H](O)[C@H](C)OC=S | C[C@H](O)[C@H](C)SC=O | 48.3 ± 0.6
CSC(Br)=C=CC(C)(C)F | C/C(=C/C(C)(C)F)C(=S)Br | 71.1 ± 0.7
C/C=C(/CN)C(O)F | CC(O)/C(=C/F)CN | 74.3 ± 0.6
C/N=C/N(CO)[SiH2]C | C[SiH2]N(C)/C=N/CO | 18.2 ± 0.6
COC1=C(C)C(C)NC=N1 | CC1NC=NC(=O)C1(C)C | 78.4 ± 0.7
N=CSCO | OCNC=S | 53.2 ± 0.4
FC1N[SiH2]CC1=S | C=C1S[SiH2]NC1F | 42.5 ± 0.6